Computed barriers and reaction energies (electronic energies, gas phase; products apart; ±0.8 kcal/mol)

C=C(C)N1C(=O)CC(=[O:1])[NH:2]C1=O>>C=C(C)N1C(=O)CC([OH:1])=[N:2]C1=O
broken N2–H3; formed O1–H3
barrier 48 kcal/mol, energy change 14 kcal/mol

C=C(C)N1C(=O)CC(=O)[NH:1]C1=[O:2]>>C=C(C)N1C(=O)CC(=O)[N:1]=C1[OH:2]
broken N1–H3; formed O2–H3
barrier 48 kcal/mol, energy change 18 kcal/mol

C[C:3]([N:2]1C(=O)CC(=O)NC1=[O:1])=[CH2:4]>>C[C:3]#[CH:4].O=C1CC(=O)[N:2]=C([OH:1])N1
broken N2–C3, C4–H5; formed O1–H5
barrier 69 kcal/mol, energy change 48 kcal/mol

C=C(C)[N:3]1C(=O)CC(=O)[NH:1][C:2]1=O>>C=C(C)[NH:3]C(=O)CC(=O)[N:1]=[C:2]=O
broken N1–H4, C2–N3; formed N3–H4
barrier 85 kcal/mol, energy change 20 kcal/mol

C=C(C)N1C(=O)[CH2:1][C:2](=O)[NH:3]C1=O>>C=C(C)N(C(=O)[CH3:1])C(=O)[N:3]=[C:2]=O
broken C1–C2, N3–H4; formed C1–H4
barrier 113 kcal/mol, energy change 19 kcal/mol

* * *

CN1C(=O)CC(=[O:1])[NH:2]C1=O>>CN1C(=O)CC([OH:1])=[N:2]C1=O
broken N2–H3; formed O1–H3
barrier 48 kcal/mol, energy change 14 kcal/mol

CN1C(=O)CC(=O)[NH:1]C1=[O:2]>>CN1C(=O)CC(=O)[N:1]=C1[OH:2]
broken N1–H3; formed O2–H3
barrier 48 kcal/mol, energy change 19 kcal/mol

CN1C(=O)NC(=[O:2])[CH2:1]C1=O>>Cn1c(=O)[nH]c([OH:2])[cH:1]c1=O
broken C1–H3; formed O2–H3
barrier 66 kcal/mol, energy change 9 kcal/mol

C[N:3]1C(=O)NC(=O)[CH2:2][C:1]1=O>>C[NH:3]C(=O)NC(=O)[CH:2]=[C:1]=O
broken C1–N3, C2–H4; formed N3–H4
barrier 72 kcal/mol, energy change 37 kcal/mol

CN1C(=O)[CH2:1][C:2](=O)[NH:3]C1=[O:4]>>CN(C(=O)[CH:1]=[C:2]=O)C(=[NH:3])[OH:4]
broken C1–H5, C2–N3; formed O4–H5
barrier 90 kcal/mol, energy change 49 kcal/mol

CN1C(=O)[CH2:1][C:2](=O)[NH:3]C1=O>>CN(C(=O)[CH3:1])C(=O)[N:3]=[C:2]=O
broken C1–C2, N3–H4; formed C1–H4
barrier 113 kcal/mol, energy change 21 kcal/mol

* * *

Nc1ccc(N2C(=O)CC(=O)[NH:1]C2=[O:2])cc1>>Nc1ccc(N2C(=O)CC(=O)[N:1]=C2[OH:2])cc1
broken N1–H3; formed O2–H3
barrier 47 kcal/mol, energy change 18 kcal/mol

O=C1CC(=O)N(c2ccc([NH2:2])[cH:1]c2)C(=O)N1>>O=C1CC(=O)N(C2=C[CH2:1]C(=[NH:2])C=C2)C(=O)N1
broken N2–H3; formed C1–H3
barrier 81 kcal/mol, energy change 28 kcal/mol